Calculated reactions, lowest barriers found (electronic energies, gas phase; reactants and products apart; closed-shell steps only)

From C/C(=C\O)CC=S
* C[C@]1(C=O)C[C@@H]1S, energy change -13 ± 2 kJ/mol, barrier 163 ± 2 kJ/mol
* CC1=CCSC1O, energy change -81 ± 2 kJ/mol, barrier 168 ± 2 kJ/mol
* C=C1C[C@H](S)[C@@H]1O, energy change 27 ± 2 kJ/mol, barrier 189 ± 2 kJ/mol
* C=C(C)C(O)C=S, energy change 0 ± 2 kJ/mol, barrier 229 ± 2 kJ/mol  ([1,3] shift of a group)
* C=C1CCSC1O, energy change -60 ± 2 kJ/mol, barrier 231 ± 9 kJ/mol
* C=C=CO.C=CS, energy change 179 ± 2 kJ/mol, barrier 274 ± 2 kJ/mol


From COC(O)CBr.N#CCC(=N)Cl
* COC(CBr)OC(=N)CC#N.Cl, energy change -31 ± 4 kJ/mol, barrier 161 ± 4 kJ/mol
* COC(CBr)OC(=N)CC(=N)Cl, energy change -37 ± 4 kJ/mol, barrier 237 ± 4 kJ/mol  (addition)
* CO[C@H](CBr)ON[C@@H](Cl)CC#N, energy change 97 ± 4 kJ/mol, barrier 372 ± 4 kJ/mol  (addition)


From CCC(=N)OC/C=N\O
* C=C=NO.CCC(N)=O, energy change 73 ± 3 kJ/mol, barrier 246 ± 3 kJ/mol
* C/C=C(/N)OC/C=N\O, energy change 61 ± 3 kJ/mol, barrier 303 ± 3 kJ/mol  ([1,3] hydrogen shift)
* CCC(=N)OC[C]NO, energy change 164 ± 3 kJ/mol, barrier 323 ± 3 kJ/mol  ([1,2] hydrogen shift)
* CC[C]N.O=C/C=N\O, energy change 246 ± 3 kJ/mol, barrier 341 ± 3 kJ/mol
* C=C=NO.CCC(=N)O, energy change 120 ± 3 kJ/mol, barrier 364 ± 3 kJ/mol


From CC1=CC(C)C1.O=C=NC(F)Br
* C[C@H]1C[C@H](C)C1C(=O)/N=C(/F)Br, energy change -88 ± 4 kJ/mol, barrier 122 ± 4 kJ/mol  (addition)
* C=C1C[C@H](C)[C@H]1C(=O)N[C@H](F)Br, energy change -99 ± 4 kJ/mol, barrier 133 ± 4 kJ/mol  (addition)


From OC1=CN2NCN=C12
* C=[NH+][N-]/C=C(/O)C#N, energy change -75 ± 3 kJ/mol, barrier 97 ± 2 kJ/mol
* OC1=C=NCNN=C1, energy change -30 ± 2 kJ/mol, barrier 140 ± 2 kJ/mol  (ring opening)
* O=C1[C@H]2N3NCN[C@]123, energy change 44 ± 2 kJ/mol, barrier 223 ± 2 kJ/mol
* OC1=C2N=CNN2C1, energy change -34 ± 2 kJ/mol, barrier 226 ± 3 kJ/mol  ([1,5] hydrogen shift)
* O=C=CN1C=NCN1, energy change -108 ± 2 kJ/mol, barrier 315 ± 2 kJ/mol


From C#CN1CO[C@H](NN)[C@@H]1C
* C=C=NCOC(C=C)NN, energy change 13 ± 3 kJ/mol, barrier 201 ± 3 kJ/mol


From C/C(CCl)=N\CCO
* CC1(CCl)NCCO1, energy change -32 ± 2 kJ/mol, barrier 220 ± 2 kJ/mol
* C=NC(C)CCl.C=O, energy change 100 ± 2 kJ/mol, barrier 229 ± 2 kJ/mol  (loss of formaldehyde)
* C/C(=C\Cl)NCCO, energy change 19 ± 2 kJ/mol, barrier 257 ± 2 kJ/mol  ([1,3] hydrogen shift)
* C=C/N=C(\C)CCl.O, energy change 45 ± 2 kJ/mol, barrier 283 ± 2 kJ/mol  (loss of water)
* C=C(C)/N=C/CO.Cl, energy change 75 ± 2 kJ/mol, barrier 286 ± 2 kJ/mol  (loss of hydrogen chloride)
* C=NC(=C)CCl.CO, energy change 128 ± 2 kJ/mol, barrier 315 ± 2 kJ/mol  (loss of methanol)


From C=C=C1OCS1.O=c1onc(O)s1
* C=CC1(n2oc(=O)sc2=O)OCS1, energy change -166 ± 4 kJ/mol, barrier 15 ± 4 kJ/mol  (addition)
* C/C(=C1/OCS1)n1oc(=O)sc1=O, energy change -189 ± 4 kJ/mol, barrier 106 ± 4 kJ/mol  (addition)
* C#C[C@]1([C@]2(O)NOC(=O)S2)OCS1, energy change -19 ± 4 kJ/mol, barrier 170 ± 4 kJ/mol  (addition)
* C#C[C@]1(N2OC(=O)S[C@@H]2O)OCS1, energy change -3 ± 4 kJ/mol, barrier 209 ± 4 kJ/mol  (addition)